Computed reactant, transition state and product (electronic energies, gas phase; ±0.8 kcal/mol)

C/N=C(\CNC(C)=O)N(C)C → C/N=C(\C/N=C(\C)O)N(C)C ([1,3] hydrogen shift)

Reactant (Å):
C -0.470 -0.502 0.485
C 0.736 0.416 0.405
N 0.672 1.689 0.335
C -0.638 2.319 0.377
N -1.028 -0.749 -0.830
C -2.346 -0.846 -1.167
C -3.353 -0.609 -0.067
O -2.681 -1.099 -2.310
N 1.973 -0.208 0.488
C 2.174 -1.428 -0.275
C 3.123 0.677 0.435
H -0.202 -1.429 0.993
H -1.222 -0.009 1.096
H -1.320 1.919 -0.377
H -0.518 3.382 0.191
H -1.106 2.208 1.359
H -0.398 -0.921 -1.596
H -4.341 -0.771 -0.483
H -3.282 0.414 0.304
H -3.194 -1.284 0.772
H 3.052 -1.944 0.105
H 2.335 -1.220 -1.341
H 1.324 -2.099 -0.179
H 4.012 0.095 0.669
H 3.001 1.477 1.158
H 3.238 1.134 -0.553

Transition state (Å), 42 kcal/mol above it:
C -0.430 -0.385 0.653
C 0.755 0.546 0.487
N 0.687 1.824 0.467
C -0.603 2.464 0.657
N -0.917 -0.825 -0.638
C -2.147 -1.049 -1.018
C -3.413 -0.901 -0.259
O -2.100 -1.473 -2.235
N 1.992 -0.069 0.416
C 2.113 -1.345 -0.267
C 3.123 0.811 0.188
H -0.135 -1.238 1.265
H -1.220 0.142 1.188
H -1.376 2.075 -0.012
H -0.492 3.525 0.454
H -0.957 2.364 1.687
H -0.844 -1.262 -1.886
H -4.208 -0.604 -0.937
H -3.315 -0.175 0.545
H -3.678 -1.865 0.174
H 3.049 -1.812 0.031
H 2.114 -1.228 -1.357
H 1.301 -2.013 -0.003
H 4.035 0.231 0.309
H 3.102 1.626 0.903
H 3.102 1.247 -0.816

Product (Å), at 10 kcal/mol:
C -0.393 -0.534 0.607
C 0.748 0.459 0.496
N 0.599 1.726 0.411
C -0.748 2.270 0.441
N -0.827 -0.949 -0.715
C -2.056 -0.960 -1.019
C -3.266 -0.599 -0.215
O -2.408 -1.382 -2.257
N 2.025 -0.073 0.569
C 2.299 -1.314 -0.135
C 3.112 0.882 0.471
H -0.051 -1.412 1.155
H -1.186 -0.077 1.203
H -1.408 1.805 -0.296
H -0.696 3.332 0.213
H -1.210 2.169 1.427
H -1.582 -1.619 -2.695
H -4.030 -0.202 -0.875
H -3.037 0.132 0.554
H -3.663 -1.494 0.264
H 3.203 -1.759 0.276
H 2.450 -1.143 -1.207
H 1.483 -2.018 -0.025
H 4.039 0.363 0.711
H 2.951 1.695 1.169
H 3.189 1.312 -0.533

Bond lengths, start to saddle to product (Å; atoms in order): N5–H17 1.01, 1.32, 2.22; O8–H17 2.40, 1.32, 0.97